Isomers, calculated energies in eV (electronic energies, gas phase; best shapes found; from a machine-learned potential, ±0.03 eV)

isomer,energy
C=N/C(CCC#N)=N/C,0.00
C=[N+]=C1CC(=C)[N-]N1C,1.31
C=C=NN(C)C1=NCC1,2.17
C=C=NN(C)C(=C)N=C,2.42

isomer,energy
CC/C(C#N)=C/OC=N,0.00
CCC(=C=O)/C=N/C=N,0.34
CCC(=C=NC=N)C=O,0.76

isomer,energy
CC1(C=O)C(=S)OC=C1N,0.00
CC1(C#N)COCOC1=S,0.15
C[C@@]12CO[C@@H](OC1=S)C2=N,0.20
CC12COC=C1NSC2=O,0.39

isomer,energy
CC(C)C1=CCCCCO1,0.00
C=CCO[C@@H]1CCC[C@H]1C,0.37
C=CCOC(C=C)C(C)C,1.04